[1,2] hydrogen shift, calculated barrier and reaction energy (electronic energies, gas phase; closed-shell steps only)

barrier, reaction energy in kJ/mol
- CC(N)C/C(O)=C/N → C[C@@H](N)C[C@@H](O)[C]N: 265 ± 2, +158 ± 2
- FC1=COC1 → FC1C=[O+][CH-]1: 278 ± 2, +196 ± 8
- C=NC(C)(F)OCOC → [CH]NC(C)(F)OCOC: 372 ± 3, +163 ± 3
- N#Cc1ccn[c-][nH+]1 → N#Cc1ccncn1: 179 ± 2, -214 ± 2
- CC(C)[C@@]1([C@@]2(C)[BH2-][NH2+]2)CO1 → CC(C)[C@@]1([C@@]2(C)[BH2-][NH2+]2)[CH-][OH+]1: 297 ± 3, +261 ± 3
- CC(C#CN)NO → CC(C#CN)[NH2+][O-]: 198 ± 2, +71 ± 2
- C[C@@H](/C=N\[C@H](ON)OP)CO → C[C@@H]([C]N[C@H](ON)OP)CO: 352 ± 3, +143 ± 3
- Nc1cnc(F)cc1Cl → Nc1[c-][nH+]c(F)cc1Cl: 368 ± 3, +181 ± 3
- NC(CBr)N(S)C(F)F → NC(CBr)[NH+]([S-])C(F)F: 204 ± 3, +76 ± 3
- NC1N=CC(=S)N=N1 → NC1=[N+]=NC([S-])=CN1: 216 ± 2, -37 ± 3
- CC1C/C(=N/N)CC(C)(C)S1 → CC1C/C(=[NH+]/[NH-])CC(C)(C)S1: 281 ± 3, +93 ± 3
- C/N=C/C(C)=N\CF → C/N=C/[C-](C)/[NH+]=C/F: 299 ± 2, +116 ± 2